Computed reactions, easiest found (gas phase, electronic energies; products apart; closed-shell steps only; machine-learned potential)

# C=CB(C)C(=C=O)OC(C)=O
→ C=CB(C)C(=O)C(=O)C(C)=O: barrier 275 ± 9 kJ/mol, reaction energy 77 ± 3 kJ/mol
→ C=C1OCCB(C)C(=C=O)O1: barrier 291 ± 3 kJ/mol, reaction energy 96 ± 3 kJ/mol
→ CB1C=CC(=O)C1OC(C)=O: barrier 292 ± 3 kJ/mol, reaction energy -59 ± 3 kJ/mol
→ C=CB(C)C1OC(=C)OC1=O: barrier 320 ± 3 kJ/mol, reaction energy 28 ± 3 kJ/mol
→ C=CB(C)C(=C=O)OC(=C)O: barrier 326 ± 3 kJ/mol, reaction energy 125 ± 3 kJ/mol
→ C=C=O.C=CB(C)C(O)=C=O: barrier 326 ± 3 kJ/mol, reaction energy 180 ± 3 kJ/mol
→ C=C=O.C=CB(C)C(=O)C=O: barrier 370 ± 3 kJ/mol, reaction energy 185 ± 3 kJ/mol

---

# C=C1[C@H](O)[C@@](C)(N)N1N
→ C=C(N)C(O)/C(C)=N/N: barrier 186 ± 3 kJ/mol, reaction energy -62 ± 3 kJ/mol

---

# C[C@H]1N[C@@H](S)[C@@H](N=O)O[C@@H]1Cl
→ C[C@H]1[NH2+][C@@H]([S-])[C@@H](N=O)O[C@@H]1Cl: barrier 147 ± 3 kJ/mol, reaction energy 97 ± 3 kJ/mol
→ CC1=CO[C@H](N=O)[C@H](S)N1.Cl: barrier 180 ± 3 kJ/mol, reaction energy 54 ± 3 kJ/mol
→ C[C@@H](NC=S)[C@@H](Cl)O/C=N\O: barrier 232 ± 3 kJ/mol, reaction energy -70 ± 3 kJ/mol
→ C[C@H]1N[C@@H](S)/C(=N\O)O[C@@H]1Cl: barrier 278 ± 3 kJ/mol, reaction energy -66 ± 3 kJ/mol